Calculated reaction energies (gas phase, electronic energies; reactants and products apart; closed-shell steps only; machine-learned potential, ±0.6 kcal/mol)

reaction, reaction energy (kcal/mol)
CNCCOC.N/C=C(/F)P1NO1 >> COCCN(C)[C@H](N)[C@H](F)P1NO1  -15.0
COC1=C(C)O[SiH2]C1Br >> CO/C(=C/[SiH2]Br)C(C)=O  -12.6
COC1=C(C)O[SiH2]C1Br >> C=C=C(OC)C(Br)[SiH2]O  19.6
B[C@@H]1C[C@](C)(C=S)C1 >> CC1(C=S)CBCC1  -29.4
B[C@@H]1C[C@](C)(C=S)C1 >> BC=C.C=C(C)C=S  13.2
CC[C@H](N)[Si@](O)(P)CN >> CCCN.NC[Si](O)=P  31.5
CC[C@H](N)[Si@](O)(P)CN >> CC[C@H](N)[Si@]([O-])(P)[NH2+]C  2.5
CC[C@H](N)[Si@](O)(P)CN >> CCC(N)[Si](O)=P.CN  31.1
CC[C@H](N)[Si@](O)(P)CN >> C/C=C/[Si](O)(P)CN.N  11.3
CC[C@H](N)[Si@](O)(P)CN >> CCCN.NC[Si](=O)P  39.4
CC[C@H](N)[Si@](O)(P)CN >> CC.N=C[Si](O)(P)CN  21.9